Calculated reactions, lowest barriers found (gas phase, electronic energies; products apart; from a machine-learned potential, ±0.8 kcal/mol)

C#CCSCC(C)(N)C(C)=O

| product | barrier (kcal/mol) | reaction energy (kcal/mol) | kind |
|---|---|---|---|
| C[C@@]1(N)CSC=C=C[C@]1(C)O | 46 | +6 |  |
| C#CCSC[C@]1(C)N[C@]1(C)O | 61 | +20 |  |
| C#CCSCC(C)(N)C(=C)O | 71 | +13 | [1,3] hydrogen shift |
| C#CCSCC(C)N.C=C=O | 93 | +31 | loss of ketene |